Isomers by computed energy, kcal/mol (gas phase, electronic energies; best shapes found; ±0.7 kcal/mol)

| isomer | energy |
|---|---|
| CCC(F)N(C)C#N | 0.0 |
| CCC(F)N1CC1=N | 28.3 |
| CCC(F)C1=NN1C | 57.6 |

| isomer | energy |
|---|---|
| COC1=NC(SC)C=C1N | 0.0 |
| COc1[nH]c(SC)cc1N | 5.5 |
| COC1=C(N)CC(SC)=N1 | 8.3 |
| COC1=C(N)C(SC)C=N1 | 13.3 |